Computed reactant, transition state and product (gas phase, electronic energies; ±0.5 kcal/mol)

CSC(O)(O)N(C)C(C)=O → C/N=C(\C)O.CSC(=O)O

Reactant (Å):
C 1.2 -2.3 -0.1
S -0.4 -2.3 0.6
C -0.5 -0.6 1.3
O -1.7 -0.5 1.9
O 0.5 -0.3 2.2
N -0.4 0.4 0.1
C -1.6 0.4 -0.7
C 0.7 1.1 -0.2
C 0.6 2.1 -1.3
O 1.7 1.0 0.5
H 1.3 -1.5 -0.9
H 2.0 -2.1 0.7
H 1.4 -3.3 -0.5
H -1.6 -0.0 2.7
H 1.2 0.2 1.7
H -2.2 1.3 -0.4
H -2.2 -0.4 -0.5
H -1.4 0.4 -1.7
H 1.5 2.7 -1.3
H -0.3 2.7 -1.2
H 0.5 1.5 -2.3

Transition state (Å), 12 kcal/mol above it:
C 1.2 -2.4 0.0
S -0.5 -2.3 0.6
C -0.4 -0.7 1.5
O -1.7 -0.6 2.0
O 0.6 -0.4 2.2
N -0.5 0.4 0.1
C -1.7 0.4 -0.7
C 0.5 1.2 -0.2
C 0.6 2.1 -1.4
O 1.6 1.1 0.5
H 1.4 -1.6 -0.7
H 1.9 -2.2 0.9
H 1.4 -3.3 -0.4
H -1.5 0.0 2.8
H 1.4 0.5 1.3
H -2.3 1.3 -0.5
H -2.3 -0.5 -0.5
H -1.5 0.4 -1.8
H 1.5 2.6 -1.4
H -0.3 2.8 -1.4
H 0.5 1.5 -2.3

Product (Å), at -2 kcal/mol:
C 1.0 -2.4 0.4
S -0.6 -2.6 1.2
C -0.4 -1.2 2.3
O -1.5 -1.1 3.0
O 0.6 -0.5 2.4
N -0.6 0.6 -0.4
C -1.6 0.6 -1.4
C 0.5 1.3 -0.5
C 0.7 2.2 -1.6
O 1.4 1.3 0.4
H 1.1 -1.5 -0.2
H 1.8 -2.5 1.1
H 1.1 -3.3 -0.3
H -1.4 -0.3 3.6
H 1.2 0.7 1.1
H -2.2 1.5 -1.3
H -2.3 -0.2 -1.2
H -1.2 0.6 -2.4
H 1.7 2.8 -1.5
H -0.1 3.0 -1.7
H 0.8 1.7 -2.6

Changing bonds at start, saddle and product (Å; atoms numbered as listed): C3–N6 1.48, 1.84, 3.20; O5–H15 0.99, 1.53, 1.87; O10–H15 1.62, 1.01, 0.97


C=C=COC(C)=O → C#CC=O.CC=O (loss of acetaldehyde)

Reactant (Å):
C 0.5 0.3 -0.9
C 1.5 0.7 -0.2
C 2.5 1.1 0.5
O 0.1 -1.1 -0.9
C -1.1 -1.4 -0.3
C -1.9 -0.3 0.4
O -1.5 -2.5 -0.3
H -0.0 0.9 -1.5
H 3.5 1.0 0.1
H 2.4 1.5 1.5
H -1.2 0.1 1.2
H -2.8 -0.7 0.9
H -2.1 0.5 -0.3

Transition state (Å), 70 kcal/mol above it:
C 0.2 -0.8 -1.8
C -1.0 -1.3 -1.3
C -1.6 -0.6 -0.3
O 1.1 -0.3 -1.0
C 0.4 1.1 0.4
C 0.8 0.3 1.6
O 0.5 2.1 -0.0
H 0.4 -0.8 -2.9
H -1.0 0.4 -0.1
H -2.5 -0.8 0.3
H 0.3 0.8 2.4
H 0.4 -0.7 1.5
H 1.8 0.4 1.7

Product (Å), at 21 kcal/mol:
C -0.0 -1.0 -1.8
C -1.4 -0.8 -1.5
C -2.6 -0.7 -1.4
O 0.8 -1.3 -0.9
C 0.2 0.9 1.0
C 1.5 0.6 1.7
O 0.0 1.8 0.2
H 0.3 -0.8 -2.8
H -0.6 0.2 1.3
H -3.7 -0.6 -1.2
H 1.3 0.7 2.8
H 1.8 -0.4 1.5
H 2.3 1.3 1.4

Bond lengths, start to saddle to product (Å; atoms in order): C3–H9 1.08, 1.20, 3.43; O4–C5 1.37, 2.04, 2.97; C5–H9 5.27, 1.58, 1.10